Lowest calculated barriers found (electronic energies, gas phase; products apart)

N#Cc1ccc([C@@H]2N[C@H]2CO)cc1
* N#Cc1ccc([CH-]/[NH+]=C\CO)cc1, activation energy 49 ± 1 kcal/mol, energy change 16 ± 1 kcal/mol  (ring opening)
* N#CC1=CC/C(=C\C(=N)CO)C=C1, activation energy 84 ± 2 kcal/mol, energy change 10 ± 1 kcal/mol

* * *

C=C/N=C(\C)CO
* C=C(CO)/N=C\C, activation energy 42 ± 1 kcal/mol, energy change 5 ± 1 kcal/mol  ([1,5] hydrogen shift)
* C=C(CO)/N=C/C, activation energy 68 ± 1 kcal/mol, energy change 3 ± 1 kcal/mol  ([1,5] hydrogen shift)
* C=CN/C(C)=C/O, activation energy 68 ± 1 kcal/mol, energy change 8 ± 1 kcal/mol  ([1,3] hydrogen shift)
* OCC1CCC=N1, activation energy 76 ± 1 kcal/mol, energy change -14 ± 1 kcal/mol

* * *

CC/C=C/C(O)(O)CC
* CC/C=C/C(=O)CC.O, activation energy 43 ± 1 kcal/mol, energy change 5 ± 1 kcal/mol  (loss of water)
* C/C=C(O)/C=C/CC.O, activation energy 68 ± 1 kcal/mol, energy change 15 ± 1 kcal/mol  (loss of water)
* C=CCC.CCC(=O)O, activation energy 76 ± 1 kcal/mol, energy change -1 ± 1 kcal/mol
* CCC=C=C(O)CC.O, activation energy 77 ± 1 kcal/mol, energy change 31 ± 1 kcal/mol  (loss of water)
* CC.CC/C=C/C(=O)O, activation energy 84 ± 1 kcal/mol, energy change -4 ± 1 kcal/mol  (loss of ethane)